Loss of propene, calculated (gas phase, no zero-point energy; products apart; closed-shell steps only)

(reaction energy, barrier; kJ/mol)
C=CCC(C)OO | C=CC.C=COO | 107 ± 1 | 265 ± 1
C=CCC(O)(CC)CN | C=CC.CCC(=O)CN | 46 ± 3 | 196 ± 3
CCO/C(=C/N)SC(C)C | C=CC.CCOC(=S)CN | 54 ± 3 | 202 ± 3
CCCC(F)N=C=C=C=O | C=CC.O=C=C=C/N=C\F | 167 ± 3 | 265 ± 3
C=C(F)OC(C)CN=O | C=CC.O=NCC(=O)F | -4 ± 3 | 205 ± 3
CC(C)[C@H]1CCC[C@H](N)C1=O | C=CC.NC1CCCC=C1O | 133 ± 3 | 256 ± 3